Easiest reactions found, calculated (gas phase, electronic energies)

Start: CON1NO1
1. CO/N=[NH+]/[O-]; energy change -1.65 ± 0.02 eV   activation energy 0.70 ± 0.09 eV  (ring opening)